Calculated reactions, lowest barriers found (gas phase, electronic energies; products apart; closed-shell steps only)

Reactions of CO[SiH2]C(C)(C)C

| product | barrier (kcal/mol) | reaction energy (kcal/mol) | kind |
|---|---|---|---|
| C=C(C)C.CO[SiH3] | 73.1 ± 0.5 | +29.0 ± 0.5 |  |
| C=O.CC(C)(C)[SiH3] | 79.6 ± 0.5 | +48.2 ± 0.5 | loss of formaldehyde |
| CC1(C)C[SiH2]1.CO | 81.9 ± 0.5 | +62.7 ± 0.5 | loss of methanol |
| CC(C)(C)[SiH]1CO1.[H][H] | 86.0 ± 0.6 | +46.7 ± 0.5 | loss of hydrogen |
| C.C=C(C)[SiH2]OC | 88.4 ± 2.1 | +19.4 ± 0.5 | loss of methane |
| C.CC(C)(C)[SiH]=O | 88.6 ± 0.5 | +16.9 ± 0.5 | loss of methane |
| CO[SiH]1CC1(C)C.[H][H] | 90.6 ± 0.5 | +46.4 ± 0.5 | loss of hydrogen |
| C1O[SiH2]1.CC(C)C | 91.3 ± 0.5 | +41.7 ± 0.5 |  |
| C[SiH](O)C(C)(C)C | 111.5 ± 2.1 | -24.8 ± 0.5 |  |

Reactions of C=CC(=C)ONCBr

| product | barrier (kcal/mol) | reaction energy (kcal/mol) | kind |
|---|---|---|---|
| Br.C=CC(=C)ON=C | 30.9 ± 0.6 | +11.5 ± 0.6 | loss of hydrogen bromide |
| C=CC(C)=O.N=CBr | 31.9 ± 0.6 | -32.3 ± 0.6 |  |
| C=CC(=O)CNCBr | 39.1 ± 2.1 | -47.5 ± 0.6 | [1,3] shift of a group |
| BrCNOC1=CCC1 | 49.2 ± 0.6 | +11.1 ± 0.6 | ring closure (ring of 4) |
| BrC/C=C1/CCNO1 | 57.8 ± 0.6 | -15.2 ± 0.6 |  |

Reactions of CC1C=C1/C=C\N

| product | barrier (kcal/mol) | reaction energy (kcal/mol) | kind |
|---|---|---|---|
| CC1C/C1=C\C=N | 29.4 ± 0.5 | -12.0 ± 0.5 | [1,5] hydrogen shift |
| CCC=C=CC=N | 42.4 ± 0.5 | -16.8 ± 0.5 |  |

Reactions of CC(=C=S)[C@H]1C[C@@H]1Br

| product | barrier (kcal/mol) | reaction energy (kcal/mol) | kind |
|---|---|---|---|
| C/C(C=S)=C/C=C/Br | 45.4 ± 2.1 | -15.0 ± 0.6 |  |